Computed reactions and their energies (gas phase, electronic energies; products apart; closed-shell steps only; from a machine-learned potential, ±0.6 kcal/mol)

From CC(F)(CCl)CC=O
1. C/C(=C/C=O)CCl.F; ΔE = 15 kcal/mol  (loss of hydrogen fluoride)
2. C=C(CCl)CC=O.F; ΔE = 17 kcal/mol  (loss of hydrogen fluoride)
3. C/C(=C/Cl)CC=O.F; ΔE = 16 kcal/mol  (loss of hydrogen fluoride)
4. CC(Cl)(CF)CC=O; ΔE = 4 kcal/mol
5. C/C(=C\Cl)CC=O.F; ΔE = 16 kcal/mol  (loss of hydrogen fluoride)
6. C=C(F)CCl.C=CO; ΔE = 37 kcal/mol
7. C/C(F)=C/Cl.C=CO; ΔE = 36 kcal/mol
8. CC(F)(/C=C/O)CCl; ΔE = 9 kcal/mol  ([1,3] hydrogen shift)
9. C[C@]1(F)CO[C@@H](Cl)C1; ΔE = -1 kcal/mol
10. CCC(F)(Cl)CC=O; ΔE = 1 kcal/mol
11. CC(F)(Cl)CCC=O; ΔE = -2 kcal/mol